Calculated reactions, lowest barriers found (gas phase, no zero-point energy; reactants and products apart; closed-shell steps only; machine-learned potential)

Reactant: CN(C)/C=C/C#N.CS
Product: CSC(CC#N)N(C)C
Barrier: 33.0 ± 0.6 kcal/mol
Reaction energy: -13.8 ± 0.7 kcal/mol

Reactant: CN(C)/C=C/C#N.CS
Product: CSC(C=C=N)N(C)C
Barrier: 43.8 ± 0.6 kcal/mol
Reaction energy: 12.2 ± 0.6 kcal/mol

Reactant: CN(C)/C=C/C#N.CS
Product: CSC(=N)/C=C/N(C)C
Barrier: 45.4 ± 0.6 kcal/mol
Reaction energy: -9.3 ± 0.6 kcal/mol

Reactant: CN(C)/C=C/C#N.CS
Product: CN(C)C(CS)CC#N
Barrier: 71.9 ± 0.6 kcal/mol
Reaction energy: -13.1 ± 0.6 kcal/mol

Reactant: CN(C)/C=C/C#N.CS
Product: C[C@H](C#N)[C@H](S)N(C)C
Barrier: 74.6 ± 0.7 kcal/mol
Reaction energy: -15.1 ± 0.6 kcal/mol

Reactant: CN(C)/C=C/C#N.CS
Product: CN(C)C(C=C=N)CS
Barrier: 79.2 ± 0.6 kcal/mol
Reaction energy: 11.7 ± 0.6 kcal/mol

* * *

Reactant: C=C1N=C=C(C=N)C=N1
Product: C=C=N/C=C(\C#N)C=N
Barrier: 4.4 ± 0.6 kcal/mol
Reaction energy: -25.6 ± 0.7 kcal/mol

* * *

Reactant: CC1(C)CC1CCO
Product: C=CC1CC1(C)C.O
Barrier: 71.5 ± 0.3 kcal/mol
Reaction energy: 10.8 ± 0.3 kcal/mol

Reactant: CC1(C)CC1CCO
Product: CC(C)(C)/C=C/CO
Barrier: 79.4 ± 2.0 kcal/mol
Reaction energy: -6.6 ± 0.3 kcal/mol

* * *

Reactant: ClC(Cl)=C(Br)NC1=NN1
Product: N#CNC(Cl)(Cl)C(=N)Br
Barrier: 21.8 ± 0.7 kcal/mol
Reaction energy: -53.3 ± 0.6 kcal/mol

Reactant: ClC(Cl)=C(Br)NC1=NN1
Product: N=C=NNC(Br)=C(Cl)Cl
Barrier: 32.5 ± 2.1 kcal/mol
Reaction energy: -19.1 ± 0.6 kcal/mol

Reactant: ClC(Cl)=C(Br)NC1=NN1
Product: ClC(Cl)=C(Br)[N-]C1=N[NH2+]1
Barrier: 58.2 ± 0.6 kcal/mol
Reaction energy: 2.6 ± 0.6 kcal/mol

* * *

Reactant: C=C1CCC(C)NC1=C
Product: C=CCCC(=C)C(C)=N
Barrier: 59.0 ± 0.6 kcal/mol
Reaction energy: 12.0 ± 0.6 kcal/mol

Reactant: C=C1CCC(C)NC1=C
Product: C=C1N[C@H]2CC[C@]1(C)C2
Barrier: 77.8 ± 2.1 kcal/mol
Reaction energy: -9.0 ± 0.6 kcal/mol

* * *

Reactant: C=C1C=CSC(O)S1
Product: CC(=S)/C=C\SC=O
Barrier: 38.8 ± 0.6 kcal/mol
Reaction energy: 1.0 ± 0.6 kcal/mol

Reactant: C=C1C=CSC(O)S1
Product: C=C(CC=S)SC=O
Barrier: 42.2 ± 0.6 kcal/mol
Reaction energy: 8.8 ± 0.6 kcal/mol

Reactant: C=C1C=CSC(O)S1
Product: C=C(/C=C\S)SC=O
Barrier: 42.7 ± 0.6 kcal/mol
Reaction energy: 8.4 ± 0.6 kcal/mol

Reactant: C=C1C=CSC(O)S1
Product: C=C=CC=S.OC=S
Barrier: 51.4 ± 0.6 kcal/mol
Reaction energy: 39.9 ± 0.6 kcal/mol

Reactant: C=C1C=CSC(O)S1
Product: C=C(S)/C=C\SC=O
Barrier: 51.4 ± 0.6 kcal/mol
Reaction energy: 6.1 ± 0.6 kcal/mol

* * *

Reactant: C=C(C)/C=C/C#N.C=P(C)(C)C
Product: CC1=CC(C#N)P(C)(C)(C)CC1
Barrier: 14.9 ± 0.8 kcal/mol
Reaction energy: -19.8 ± 0.9 kcal/mol

* * *

Reactant: N#C/C=C/C1CCC1.P
Product: N#CCC(P)C1CCC1
Barrier: 45.3 ± 0.6 kcal/mol
Reaction energy: -22.8 ± 0.6 kcal/mol

Reactant: N#C/C=C/C1CCC1.P
Product: N=C=CC(P)C1CCC1
Barrier: 58.6 ± 0.6 kcal/mol
Reaction energy: 3.3 ± 0.6 kcal/mol